Calculated reactions, lowest barriers found (gas phase, electronic energies; reactants and products apart; from a machine-learned potential)

Start: C=C(C)/C(C)=C1\CC1(C)F
- CC1=C(C)/C(=C(/C)F)CC1: energy change -38.1 ± 0.7 kcal/mol, activation energy 41.5 ± 0.7 kcal/mol
- CC1=C(C)/C(=C(\C)F)CC1: energy change -36.6 ± 0.7 kcal/mol, activation energy 44.7 ± 2.1 kcal/mol

* * *

Start: C#C/C=C(/CN=C)C(=O)CCl
- C=NCC1=C(CCl)OC=C=C1: energy change +20.7 ± 0.8 kcal/mol, activation energy 35.0 ± 0.8 kcal/mol
- C#C[C@H]1/C(=C(/O)CCl)[C@@H]1N=C: energy change +26.5 ± 0.8 kcal/mol, activation energy 63.9 ± 2.2 kcal/mol

* * *

Start: C/C=C/SNC(N)=O
- CC(C=S)OC(=N)N: energy change +13.5 ± 0.6 kcal/mol, activation energy 42.2 ± 0.6 kcal/mol
- C/C=C/S/N=C(\N)O: energy change +12.8 ± 0.6 kcal/mol, activation energy 43.3 ± 0.6 kcal/mol
- C/C=C/SNC(=N)O: energy change +14.9 ± 0.6 kcal/mol, activation energy 51.2 ± 0.6 kcal/mol
- C/C=C/SN=C=O.N: energy change +25.8 ± 0.6 kcal/mol, activation energy 51.7 ± 0.6 kcal/mol
- C/C=C/SN.N=C=O: energy change +23.7 ± 0.6 kcal/mol, activation energy 54.3 ± 0.6 kcal/mol
- CC(N)C=S.N=C=O: energy change +17.1 ± 0.6 kcal/mol, activation energy 55.4 ± 0.6 kcal/mol
- CC/C=[S+]\NC(=N)[O-]: energy change +50.6 ± 0.6 kcal/mol, activation energy 64.5 ± 0.6 kcal/mol
- CC1CSNC(=N)O1: energy change +14.9 ± 0.6 kcal/mol, activation energy 75.2 ± 0.6 kcal/mol

* * *

Start: CC[C@](C)(Br)[C@]1(C)CS1
- Br.C=C(CC)C1(C)CS1: energy change +22.1 ± 0.7 kcal/mol, activation energy 49.7 ± 0.7 kcal/mol
- Br.C/C=C(/C)C1(C)CS1: energy change +20.1 ± 0.7 kcal/mol, activation energy 50.3 ± 0.6 kcal/mol
- CCC(C)(Br)/C(C)=C\S: energy change +5.2 ± 0.6 kcal/mol, activation energy 56.4 ± 2.1 kcal/mol
- CCC(C)(Br)CC(C)=S: energy change -0.1 ± 0.6 kcal/mol, activation energy 81.6 ± 2.1 kcal/mol

* * *

Start: O[C@H]1[C@@H]2C[C@]12Br.[O+]#C[C@@]12[BH2-][C@@H]1C2
- B[C@@H]1C/C1=C(\O)O[C@H]1[C@@H]2C[C@@]21Br: energy change -8.9 ± 0.9 kcal/mol, activation energy 37.6 ± 0.9 kcal/mol

* * *

Start: C=C=C(S)CC.COC(N)=S
- C=C(C(=S)CC)C(N)(S)OC: energy change -10.6 ± 0.8 kcal/mol, activation energy 28.4 ± 0.8 kcal/mol
- C=CC(S)(CC)SC(=N)OC: energy change -18.7 ± 0.8 kcal/mol, activation energy 31.8 ± 0.8 kcal/mol
- CC/C(S)=C/CSC(=N)OC: energy change -23.9 ± 0.8 kcal/mol, activation energy 40.6 ± 0.8 kcal/mol
- C=C=C(CC)SC(N)=S.CO: energy change +3.0 ± 0.8 kcal/mol, activation energy 48.3 ± 0.8 kcal/mol